Lowest calculated barriers found (gas phase, no zero-point energy; products apart; ±0.6 kcal/mol)

C=C(C)/C(C)=N\CCC
→ CC/C=N\C(C)=C(C)C: activation energy 37 kcal/mol, ΔE -2 kcal/mol  ([1,5] hydrogen shift)
→ C.C=C=C(C)/N=C/CC: activation energy 90 kcal/mol, ΔE 31 kcal/mol  (loss of methane)

---

C/N=C(/ON)OC(=O)Cl
→ C/N=C(\O)ONC(=O)Cl: activation energy 30 kcal/mol, ΔE -9 kcal/mol
→ CN=C=O.NOC(=O)Cl: activation energy 44 kcal/mol, ΔE -6 kcal/mol
→ C=NC(=O)ON.O=CCl: activation energy 52 kcal/mol, ΔE 10 kcal/mol

---

CC(C(=S)OC#N)N(C)S
→ CC(=C=S)N(C)S.N=C=O: activation energy 33 kcal/mol, ΔE -3 kcal/mol  (loss of isocyanic acid)
→ CN(S)C1CC(=N)OC1=S: activation energy 84 kcal/mol, ΔE -24 kcal/mol